Addition, calculated (gas phase, no zero-point energy; relative to separate molecules; closed-shell steps only; from a machine-learned potential)

reaction energy, barrier in kcal/mol
NPC(N)=O.O=C=C1N=N1 → N=C(OC(O)=C1N=N1)PN: 0.2 ± 0.7, 12.5 ± 0.7
C=C(C)[NH+]1[BH2-]C1.O=CC1OO1 → C=C(CC(O)C1OO1)[NH+]1[BH2-]C1: -18.1 ± 0.8, 20.9 ± 0.8
C/C(C=O)=N\O.CC1=C(CBr)ON1 → CC1=NO[C@]1(CBr)[C@](C)(C=O)NO: -20.2 ± 0.9, 22.1 ± 1.0
NC1C=CC1.OC(O)=S → N[C@@H]1C[C@@H](SC(=O)O)C1: -35.3 ± 0.6, 22.9 ± 0.6
CC1(P)NCS1.NC(=O)C=O → C[C@]1(P[C@@H](O)C(N)=O)NCS1: -22.5 ± 0.8, 29.7 ± 0.8
C=C=O.NC1=CNO1 → C=C(O)NC1=CNO1: -12.0 ± 0.6, 32.6 ± 0.6
CSN=C=N.OCC1=CB1 → CSN(C#N)C1(CO)BC1: -4.9 ± 0.7, 34.7 ± 0.7
CC1(CF)CC1.S=C=C1NN1 → FCC1(CC2(C=S)NN2)CC1: -43.3 ± 0.8, 39.7 ± 2.1
C#CSSSC.NOC1=CCS1 → CSSS/C=C/C1(ON)C=CS1: -39.7 ± 0.8, 40.9 ± 0.8
C/C(=C\Cl)CF.C=C=NC#CC → C#CN(C#CC)[C@H](Cl)[C@@H](C)CF: -5.2 ± 0.9, 46.2 ± 0.8